Computed reactions, easiest found (electronic energies, gas phase; relative to separate molecules; products apart, ions in contact; closed-shell steps only; machine-learned potential)

# C=P(C)(C)C.COS(=O)(=O)OCBr

| product | barrier (kcal/mol) | reaction energy (kcal/mol) | kind |
|---|---|---|---|
| C=O.C[P+](C)(C)CCO[SH](=O)=O.[Br-] | 93 ± 1 | -25 ± 1 | loss of bromide |

---

# COS(=O)(=O)OC.O=[N+]([O-])O

| product | barrier (kcal/mol) | reaction energy (kcal/mol) | kind |
|---|---|---|---|
| COS(=O)(=O)O.CO[N+](=O)[O-] | 59 ± 1 | -1 ± 1 |  |

---

# C=[N+](C)[O-].COS(=O)(=O)OCBr

| product | barrier (kcal/mol) | reaction energy (kcal/mol) | kind |
|---|---|---|---|
| COS1(=O)(OCBr)OCN(C)O1 | 46 ± 1 | 34 ± 1 | [3+2] cycloaddition |

---

# C=[N+](C)[O-].COS(=O)(=O)OC

| product | barrier (kcal/mol) | reaction energy (kcal/mol) | kind |
|---|---|---|---|
| COS1(=O)(OC)OCN(C)O1 | 46 ± 1 | 34 ± 1 | [3+2] cycloaddition |
| C=[N+](C)OC.COS(=O)(=O)[O-] | 48 ± 1 | -9 ± 1 | substitution at carbon |
| C=O.COS(=O)OCN(C)O | 77 ± 1 | 12 ± 1 |  |

---

# C=CCCOS(=O)(=O)OC.O=[O+][O-]

| product | barrier (kcal/mol) | reaction energy (kcal/mol) | kind |
|---|---|---|---|
| COS(=O)(=O)OCCC1COOO1 | 3 ± 1 | -57 ± 1 | [3+2] cycloaddition |
| COS(=O)(=O)OCC/C=C\OOO | 35 ± 2 | -45 ± 1 | addition |

---

# COS(=O)(=O)OCOc1ccccc1.O=[O+][O-]

| product | barrier (kcal/mol) | reaction energy (kcal/mol) | kind |
|---|---|---|---|
| COS(=O)(=O)OCO[C@@]12C=CC=C[C@@H]1OOO2 | 13 ± 1 | -27 ± 1 | [3+2] cycloaddition |
| COS(=O)(=O)OCOC1=CC=C[C@@H]2OOO[C@H]12 | 14 ± 1 | -22 ± 1 | [3+2] cycloaddition |
| COS(=O)(=O)OCOC1=C[C@@H]2OOO[C@@H]2C=C1 | 19 ± 1 | -22 ± 1 | [3+2] cycloaddition |

---

# COS(=O)(=O)OC.O=COO

| product | barrier (kcal/mol) | reaction energy (kcal/mol) | kind |
|---|---|---|---|
| COC(OO)OS(=O)(=O)OC | 64 ± 1 | 4 ± 1 |  |

---

# COS(=O)(=O)OCc1cccs1.O=COO

| product | barrier (kcal/mol) | reaction energy (kcal/mol) | kind |
|---|---|---|---|
| COS(=O)(=O)OCC1=CC=CS1=O.O=CO | 22 ± 1 | -24 ± 1 |  |